Loss of water, calculated (electronic energies, gas phase; products apart; closed-shell steps only; ±0.6 kcal/mol)

(barrier, reaction energy; kcal/mol)
- CC1N=CNC1(O)O → CC1N=CNC1=O.O: 39, -4
- NN1CC1(O)O → NN1CC1=O.O: 48, 16
- CCC(O)(NC#N)C(=N)C=N → CC/C(=N\C#N)C(=N)C=N.O: 60, 13
- CC1=CC[C@H](O)[C@@]1(C)O → CC1=C(C)C(O)C=C1.O: 68, 14
- C/N=C(\C)C(C)(N)O → C=C(N)/C(C)=N/C.O: 69, 16
- OC1COCOPO1 → C1=COPOCO1.O: 74, 17
- CCN(N)/C=C(/C)O → C=C=CN(N)CC.O: 83, 32